Calculated barriers (gas phase, no zero-point energy; relative to separate molecules; closed-shell steps only; from a machine-learned potential)

{"reactant": "[BH3-][NH+](N)C(C)=O", "reactions_kj_mol": [{"product": "BNN.CC=O", "barrier": 98, "error": 2, "type": "loss of acetaldehyde"}, {"product": "[BH3-][NH+](N)C(=C)O", "barrier": 316, "error": 2, "type": "[1,3] hydrogen shift"}, {"product": "CC1(O)[BH2-][NH+]1N", "barrier": 333, "error": 9}]}

* * *

{"reactant": "C=CNC/C(=C/C)CO", "reactions_kj_mol": [{"product": "C=C(CO)C(C)CC=N", "barrier": 146, "error": 3, "type": "[3,3] sigmatropic shift"}, {"product": "C/C=C(\\CO)C/N=C/C", "barrier": 321, "error": 3}, {"product": "C=CNC/C=C/C.C=O", "barrier": 375, "error": 3, "type": "loss of formaldehyde"}]}

* * *

{"reactant": "N=C=C(O)ON.O[C@@H]1N[C@]12CS2", "reactions_kj_mol": [{"product": "N=C=C([O-])ON.NC(O)C1=[S+]C1", "barrier": 101, "error": 4}, {"product": "NO/C(O)=C(\\N)O[C@@H]1N[C@]12CS2", "barrier": 170, "error": 4, "type": "addition"}]}

* * *

{"reactant": "CCCC(=C=CO)CC", "reactions_kj_mol": [{"product": "CCC.CCC#CC=O", "barrier": 348, "error": 2}, {"product": "CCCC1=CC(O)CC1", "barrier": 429, "error": 2}, {"product": "CCC1=C[C@@H](O)[C@H](C)C1", "barrier": 447, "error": 2}]}

* * *

{"reactant": "NC(S)CN(O)CO", "reactions_kj_mol": [{"product": "[NH3+]C([S-])CN(O)CO", "barrier": 121, "error": 2, "type": "[1,3] hydrogen shift"}, {"product": "N/C=C/N(O)CO.S", "barrier": 216, "error": 2, "type": "loss of hydrogen sulfide"}, {"product": "NC(S)/C=N/CO.O", "barrier": 239, "error": 2, "type": "loss of water"}, {"product": "NC(CS)N(O)CO", "barrier": 294, "error": 3}]}

* * *

{"reactant": "CC1C/C(=C\\Cl)N(O)C1", "reactions_kj_mol": [{"product": "CC1CC(CCl)=[N+]([O-])C1", "barrier": 120, "error": 3, "type": "[1,4] hydrogen shift"}, {"product": "CC(C)C/C(=C\\Cl)N=O", "barrier": 440, "error": 3}]}

* * *

{"reactant": "S=C1C=N1", "reactions_kj_mol": [{"product": "C#N.[C-]#[S+]", "barrier": 100, "error": 1, "type": "retro-[2+1] cycloaddition"}, {"product": "[C]1C=NS1", "barrier": 278, "error": 9, "type": "[1,2] shift of a group"}]}

* * *

{"reactant": "CC(=O)NS.CC(F)SC=O", "reactions_kj_mol": [{"product": "CC(=O)NS[C@@H](O)S[C@H](C)F", "barrier": 143, "error": 3, "type": "addition"}]}